Partners for O=C(F)CCl: lowest calculated barriers found (gas phase, no zero-point energy; reactants and products apart; ±0.02 eV)

- formic acid → O=COC(O)(F)CCl (barrier 0.56 eV, reaction energy -0.19 eV)
- hydroxylamine → F.O=C(CCl)NO (barrier 0.73 eV, reaction energy -0.47 eV)
- hydrazine → F.NNC(=O)CCl (barrier 0.75 eV, reaction energy -0.72 eV)
- boron trifluoride → FB(F)OC(F)(F)CCl (barrier 1.00 eV, reaction energy +0.06 eV)
- nitrone → C=[N+]([O-])CC(O)(F)CCl (barrier 1.02 eV, reaction energy -0.64 eV)
- hydrazoic acid → FC1(CCl)NN=NO1 (barrier 1.14 eV, reaction energy +0.36 eV)
- ethanol → CCOC(=O)CCl.F (barrier 1.22 eV, reaction energy -0.49 eV)
- methanethiol → CSC(=O)CCl.F (barrier 1.39 eV, reaction energy -0.29 eV)
- hydrogen fluoride → OC(F)(F)CCl (barrier 1.66 eV, reaction energy -0.30 eV)
- hydrogen cyanide → N=CO/C(F)=C\Cl (barrier 1.93 eV, reaction energy +0.73 eV)